Calculated start, saddle point and product (electronic energies, gas phase; from a machine-learned potential, ±0.5 kcal/mol)

CC/C=N\O → CC/C=[NH+]\[O-] ([1,2] hydrogen shift)

12
reactant, positions in Å
C 0.154 -0.872 -0.729
C -0.227 0.566 -0.583
N -0.245 -1.843 -0.001
O -1.136 -1.397 0.991
C 0.627 1.266 0.475
H 0.854 -1.177 -1.497
H -0.102 1.058 -1.548
H -1.277 0.628 -0.306
H -1.367 -2.217 1.433
H 0.492 0.790 1.444
H 1.685 1.219 0.217
H 0.346 2.314 0.562

12
transition state, 55.3 kcal/mol above the reactant
C 0.088 -0.881 -0.637
C -0.228 0.575 -0.579
N -0.450 -1.698 0.183
O -1.361 -1.288 1.173
C 0.638 1.291 0.460
H 0.788 -1.310 -1.342
H -0.079 1.008 -1.566
H -1.277 0.678 -0.307
H -0.867 -2.452 0.909
H 0.467 0.863 1.445
H 1.698 1.198 0.221
H 0.390 2.350 0.496

12
product, 9.5 kcal/mol relative to the reactant
C -0.009 -0.900 -0.533
C -0.230 0.568 -0.589
N -0.563 -1.604 0.414
O -1.315 -1.173 1.342
C 0.592 1.316 0.461
H 0.606 -1.455 -1.225
H 0.013 0.925 -1.590
H -1.290 0.753 -0.408
H -0.382 -2.609 0.411
H 0.337 0.959 1.456
H 1.660 1.168 0.301
H 0.386 2.384 0.414

Changing bonds at start, saddle and product (Å; atoms numbered as listed): O4-H9 0.96, 1.29, 1.95; N3-H9 1.86, 1.13, 1.02


CC(C)N[C@]1(Cl)O[C@H]1O → CC(C)NC(=O)C=O.Cl (loss of hydrogen chloride)

19
reactant, positions in Å
C 0.867 0.616 1.548
C -0.278 0.978 0.620
C -0.277 2.457 0.281
N -0.165 0.234 -0.642
C -0.212 -1.158 -0.578
Cl -1.667 -1.858 0.249
O 0.959 -1.857 -0.256
C 0.401 -2.031 -1.573
O -0.085 -3.250 -1.914
H 1.821 0.803 1.056
H 0.810 1.221 2.452
H 0.835 -0.433 1.837
H -1.225 0.727 1.113
H -1.092 2.710 -0.396
H 0.664 2.736 -0.193
H -0.399 3.050 1.187
H -0.843 0.565 -1.315
H 0.997 -1.601 -2.366
H -0.750 -3.503 -1.261

19
transition state, 8.7 kcal/mol above the reactant
C 1.288 0.850 1.342
C -0.081 0.888 0.688
C -0.544 2.310 0.435
N -0.056 0.191 -0.614
C -0.020 -1.150 -0.620
Cl -2.216 -1.708 -0.280
O 0.724 -1.921 0.094
C 0.338 -2.186 -1.564
O -0.404 -3.206 -1.851
H 2.022 1.341 0.703
H 1.248 1.381 2.293
H 1.614 -0.168 1.530
H -0.813 0.376 1.322
H -1.536 2.329 -0.015
H 0.155 2.824 -0.225
H -0.591 2.856 1.375
H -0.752 0.537 -1.260
H 1.274 -2.106 -2.092
H -1.285 -3.029 -1.413

19
product, -29.3 kcal/mol relative to the reactant
C 1.322 1.409 0.929
C 0.156 0.441 1.063
C -1.164 1.156 1.279
N 0.042 -0.396 -0.127
C 0.877 -1.414 -0.364
Cl -2.620 0.244 -2.462
O 1.799 -1.774 0.352
C 0.624 -2.181 -1.654
O -0.258 -1.929 -2.440
H 1.152 2.093 0.097
H 1.429 1.995 1.841
H 2.248 0.866 0.757
H 0.356 -0.234 1.896
H -1.984 0.447 1.388
H -1.386 1.811 0.435
H -1.114 1.768 2.177
H -0.675 -0.197 -0.806
H 1.336 -3.004 -1.808
H -1.771 -0.691 -2.703

Changing bonds at start, saddle and product (Å; atoms numbered as listed): C5-Cl6 1.81, 2.29, 4.40; O7-C8 1.44, 1.72, 2.36; O9-H19 0.97, 1.00, 1.97; Cl6-H19 2.41, 1.97, 1.29


C=C1CCOC1F → FCC1=COCC1 ([1,3] shift of a group)

14
reactant, positions in Å
C -0.934 0.761 1.647
C -0.226 0.286 0.628
C -0.254 -1.093 0.020
C 0.561 -0.889 -1.255
O 1.472 0.172 -0.928
C 0.790 1.080 -0.151
F 0.122 1.993 -0.967
H -0.803 1.780 1.987
H -1.665 0.154 2.160
H 0.246 -1.803 0.677
H -1.263 -1.448 -0.172
H 1.157 -1.746 -1.546
H -0.070 -0.582 -2.090
H 1.501 1.656 0.435

14
transition state, 57.1 kcal/mol above the reactant
C -0.889 0.915 1.390
C 0.040 0.126 0.780
C -0.133 -1.200 0.083
C 0.642 -0.970 -1.216
O 1.462 0.227 -0.986
C 0.992 0.846 0.054
F -0.838 2.078 -0.359
H -0.621 1.872 1.802
H -1.880 0.544 1.613
H 0.295 -2.018 0.661
H -1.179 -1.425 -0.115
H 1.326 -1.764 -1.488
H -0.006 -0.717 -2.051
H 1.424 1.807 0.281

14
product, 5.2 kcal/mol relative to the reactant
C -0.914 0.978 1.432
C -0.050 0.380 0.398
C -0.263 -0.971 -0.242
C 0.802 -0.936 -1.345
O 1.740 0.106 -0.979
C 1.096 0.880 -0.066
F -2.180 1.260 0.911
H -0.496 1.912 1.804
H -1.075 0.295 2.268
H -0.092 -1.775 0.478
H -1.263 -1.093 -0.652
H 1.363 -1.858 -1.457
H 0.365 -0.655 -2.303
H 1.599 1.797 0.199

Bond lengths, start to saddle to product (Å; atoms in order): C6-F7 1.39, 2.24, 3.44; C1-F7 3.08, 2.10, 1.40